Easiest reactions found, calculated (electronic energies, gas phase; reactants and products apart; machine-learned potential)

reaction, reaction energy, barrier (kJ/mol)
NN.O=C1C=CC(=O)C=C1>>NNC1(O)C=CC(=O)C=C1  -39 ± 3  134 ± 3
NN.O=C1C=CC(=O)C=C1>>NNC1C=C(O)C=CC1=O  -34 ± 3  245 ± 3
NN.O=C1C=CC(=O)C=C1>>C=CC(=O)/C=C\C(=O)NN  -44 ± 3  266 ± 3
C/C(NN)=C(/C=S)CF>>CC(=N\N)/C(=C\S)CF  11 ± 3  29 ± 3
C/C(NN)=C(/C=S)CF>>CC(=N)/C(=C\SN)CF  -45 ± 3  248 ± 3
C/C(NN)=C(/C=S)CF>>CC(=N)/C(=C/SN)CF  -38 ± 3  314 ± 3
C=C(O)OCN.CP(N)C#CN>>CC(=O)OCN.C[PH](N)=C=C=N  -67 ± 4  91 ± 4
C=C(O)OCN.CP(N)C#CN>>C=C=O.CP(N)C#CN.NCO  63 ± 4  155 ± 4
C=CC1=CC(=O)C=CC1=O.C=[N+](C)[O-]>>C=CC1=CC(=O)[C@@H]2ON(C)C[C@@H]2C1=O  -96 ± 4  37 ± 4
C=CC1=CC(=O)C=CC1=O.C=[N+](C)[O-]>>C=C[C@@]12CN(C)O[C@@H]1C(=O)C=CC2=O  -84 ± 4  53 ± 4
SS/N=C1\SCC2=C1OC2>>C=C1CS/C(=N\SS)C1=O  -158 ± 3  105 ± 3
SS/N=C1\SCC2=C1OC2>>[S-]S/[NH+]=C1\SCC2=C1OC2  69 ± 3  135 ± 3
SS/N=C1\SCC2=C1OC2>>SS[N-]C1=C2OCC2C=[S+]1  172 ± 9  266 ± 3
SS/N=C1\SCC2=C1OC2>>S/C=C1/COC1=C=NSS  90 ± 3  278 ± 3
C=C=N[C@@]1(C)N[C@H]1C>>C=C1N=C(C)C(C)N1  -168 ± 2  190 ± 2
C=C=N[C@@]1(C)N[C@H]1C>>C#C/N=C(/C)C(C)N  1 ± 2  206 ± 2
C=C=N[C@@]1(C)N[C@H]1C>>C=C1N=C(C)NC1C  -187 ± 2  208 ± 3
C=C=N[C@@]1(C)N[C@H]1C>>C=C1NC1C.CC#N  23 ± 2  211 ± 3
C=C=N[C@@]1(C)N[C@H]1C>>C=C/N=C(\C)NC=C  -98 ± 2  223 ± 2
C=C=N[C@@]1(C)N[C@H]1C>>C=C=N.CC1=NC1C  108 ± 2  260 ± 2
C=C=N[C@@]1(C)N[C@H]1C>>C=C=NC(C)(N)C=C  -37 ± 2  283 ± 2
C=C=N[C@@]1(C)N[C@H]1C>>C=C=N/C(C)=N/CC  -40 ± 2  289 ± 2